Calculated relative energies of isomers, kcal/mol (electronic energies, gas phase; best shapes found; from a machine-learned potential)

O=C=C1C=NSN1 < [NH+]#CC(=O)/C=N\[S-] < [NH+]#CC(=O)/C=N/[S-] < N=C1C(=O)C1N=S
0, 36 ± 2, 45 ± 2, 58 ± 2

---

C#CC(=C)/[S+]=C(/C)O < CC(=O)/C=C1/C2C[S+]12 < C#CC1C[S+]1C(C)=O < CC1=[S+]CC=C=CO1
0, 1 ± 1, 7 ± 1, 8 ± 1